Isomers by computed energy, kcal/mol (gas phase, electronic energies; best shapes found)

C#CC(=O)C(=O)C(=N)CO < C#CC1ON/C(=C/O)C1=O < O=C[C@]12C[C-]3[C@H](C1=O)[O+]3N2
0, 31 ± 1, 74 ± 1

BC(=C)C(C)(Cl)NC < [BH2-]=C1C[NH+](C)C1(C)Cl < [BH2-]=C(C)C(C)(Cl)[NH+]=C
0, 34 ± 1, 36 ± 1

C=C(F)C(=N)Cl < FC1=C(Cl)NC1 < F[C@]12CN1[C@H]2Cl < FC1[CH-][NH+]=C1Cl
0, 26 ± 1, 37 ± 1, 57 ± 1

CC1(N)N=C([SiH3])CC1=O < CC1(N)N=C([SiH3])C=C1O < C/C(N)=N\C([SiH3])=C/C=O < CC(=N)C(=O)CC(=N)[SiH3]
0, 3 ± 1, 6 ± 1, 11 ± 1

NC1=NSSC(Cl)C1 < N/C(CC=S)=N/SCl < N[C@]1(N=S)C[C@@H](Cl)S1
0, 24 ± 2, 47 ± 2

O=C1N=NC1(F)CCl < O=C=C(CCl)/N=N/F < O=C1C(CCl)=NN1F < O=C1/C(=C\Cl)NN1F
0, 25 ± 1, 39 ± 1, 42 ± 1

CC(=O)C1=NCC1(O)C#N < C=C(C#N)/C(=N/O)C(C)=O < CC(=O)C1=C(C#N)CN1O < CC(O)=C=C(C#N)CN=O
0, 15 ± 1, 33 ± 1, 54 ± 1

N[C@H]1COCC[C@H]1Cl < N[C@H](Cl)[C@@H]1CCOC1 < C=C[C@H](CO)[C@H](N)Cl < C=C(CCO)C(N)Cl
0, 1 ± 1, 11 ± 1, 12 ± 1

C=[N+](C)C(C)F < C=[N+](C)CCF ≈ C[N+](C)=CCF < C[N+]1(C)CC1F
0, 3 ± 1, 3 ± 1, 17 ± 1

CC(=S)/C([SiH3])=C\N < CC(C#CN)[SiH2]S < CC1([SiH3])S/C1=C/N < CC([SiH3])(S)C=C=N < CC([SiH3])(S)C#CN < C[C@]1([SiH3])S[C@@H]1[C]N
0, 10 ± 1, 23 ± 1, 25 ± 1, 37 ± 1, 42 ± 1